Isomers by computed energy, kJ/mol (gas phase, no zero-point energy; best shapes found; ±2 kJ/mol)

NC(C=S)CO < O[C@H]1CN[C@@H]1S < OC[C@H]1N[C@@H]1S
0, 38, 41

---

CN[C@H]1CC(=S)O[C@@H]1C < CCOC(=S)C/C=N\C < C=N[C@H]1C[C@H](OCC)S1
0, 62, 102